Calculated barriers (electronic energies, gas phase; ±0.4 kcal/mol)

CC(O)SCCl
- CC=O.SCCl: barrier 51.5 kcal/mol
- CCO.S=CCl: barrier 66.2 kcal/mol
- C=CO.SCCl: barrier 66.5 kcal/mol
- C=CSCCl.O: barrier 71.9 kcal/mol
- C[CH-][S+](O)CCl: barrier 83.5 kcal/mol
- CC(=O)SCCl.[H][H]: barrier 86.3 kcal/mol
- C.O=CSCCl: barrier 91.8 kcal/mol
- OCCSCCl: barrier 95.0 kcal/mol